Loss of water: 6 computed examples (gas phase, electronic energies; products apart; closed-shell steps only)

barrier, reaction energy in kcal/mol
- C#CC(=C=C)C(C)O → C#CC(=C=C)C=C.O: 73.5 ± 0.3, +12.3 ± 0.3
- C=NC(C)CC(O)O → C=NC(C)/C=C/O.O: 71.8 ± 0.6, +20.1 ± 0.6
- N#CCCC(C#N)CO → C=C(C#N)CCC#N.O: 66.0 ± 0.6, +12.0 ± 0.6
- C[C@]1(O)C[C@@H](F)ON1 → C=C1CC(F)ON1.O: 65.2 ± 0.6, +18.5 ± 0.6
- CSCC(C#N)CO → C=C(C#N)CSC.O: 65.8 ± 0.6, +10.6 ± 0.6
- C=C(F)CC(=O)N1CCC1O → C=C(F)CC(=O)N1C=CC1.O: 71.3 ± 0.8, +26.8 ± 0.8